Calculated reactions, lowest barriers found (gas phase, electronic energies; relative to separate molecules; products apart, ions in contact; closed-shell steps only; from a machine-learned potential)

# C=C=C(CC)C1(C=C)CO1
  C=C=C(CC)C(C=C)C=O   Ea = 42.7 ± 2.0 kcal/mol   energy change -18.4 ± 0.4 kcal/mol
  C=C1CCC2(CO2)/C1=C\C   Ea = 69.6 ± 2.0 kcal/mol   energy change -30.9 ± 0.4 kcal/mol
  C=C1CC=C2COC12CC   Ea = 74.7 ± 2.0 kcal/mol   energy change -14.2 ± 0.4 kcal/mol
# CC[C@@](C)(N)[C@H](Cl)ON
  CCC(C)=[NH2+].[CH]ON.[Cl-]   Ea = 60.4 ± 0.6 kcal/mol   energy change +59.2 ± 0.6 kcal/mol
# CSNC1C=C1.[O-]C1=C2[S+]3OC23CN1
  CSN[C@@H]1C[C@H]1OC1=NCC23O[S+]2[C-]13   Ea = 30.3 ± 1.0 kcal/mol   energy change -25.9 ± 1.0 kcal/mol
  CSN(C1C=C1)[C@@]12CNC(=O)[C@@H]1SO2   Ea = 31.4 ± 1.0 kcal/mol   energy change -38.2 ± 1.0 kcal/mol
# C=C(C)C1(Cl)SNC1=S
  C[C@@]12CSC(=N)[C@]1(Cl)S2   Ea = 35.9 ± 2.1 kcal/mol   energy change -27.4 ± 0.6 kcal/mol
  CC1(C)[S+]2N=C([S-])C21Cl   Ea = 48.1 ± 0.6 kcal/mol   energy change +21.8 ± 0.6 kcal/mol
  C=C(C)C(=S)Cl.N=C=S   Ea = 49.6 ± 0.7 kcal/mol   energy change -6.9 ± 0.6 kcal/mol
  C=C(C)[C@@]1(Cl)[S+]=N[C@H]1[S-]   Ea = 61.7 ± 0.6 kcal/mol   energy change +50.5 ± 2.1 kcal/mol
# CC1=C(N)[C@@H](C)[C@@H](O)C1=O
  C[C@@H]1C(=N)[C@@H](C)[C@@H](O)C1=O   Ea = 79.8 ± 0.7 kcal/mol   energy change +11.9 ± 0.7 kcal/mol
  CC(=C=O)[C@H](N)[C@@H](C)C=O   Ea = 91.0 ± 2.2 kcal/mol   energy change +34.2 ± 0.7 kcal/mol
  CC/C(N)=C(/C)C(=O)C=O   Ea = 95.7 ± 0.7 kcal/mol   energy change +21.5 ± 0.7 kcal/mol
  C/C=C(\O)C(=O)/C(C)=C/N   Ea = 99.0 ± 2.1 kcal/mol   energy change +18.2 ± 0.7 kcal/mol
  CC1=C(O)C(O)C(C)=C1N   Ea = 101.6 ± 0.8 kcal/mol   energy change +21.1 ± 0.7 kcal/mol
  CC(=C=O)/C(N)=C(/C)CO   Ea = 106.9 ± 0.7 kcal/mol   energy change +38.3 ± 0.7 kcal/mol
# C#COOC=O.C=C1CCNN1
  O=C=CCC1(OC=O)CCNN1   Ea = 0.9 ± 0.8 kcal/mol   energy change -125.0 ± 0.8 kcal/mol
  C=C(CC1=NNCC1)OOC=O   Ea = 16.8 ± 0.8 kcal/mol   energy change -69.0 ± 0.8 kcal/mol
# C=C(C)OC(C)(N)N
  CC(=N)N.CC(C)=O   Ea = 21.0 ± 0.6 kcal/mol   energy change -5.3 ± 0.6 kcal/mol
  C=C(C)N.CC(N)=O   Ea = 60.4 ± 0.6 kcal/mol   energy change -7.7 ± 0.6 kcal/mol
  C#CC.CC(N)(N)O   Ea = 83.2 ± 0.6 kcal/mol   energy change +28.2 ± 0.6 kcal/mol
# CCCC1(N)CC=CS1
  CCCC(=N)CCC=S   Ea = 40.4 ± 0.6 kcal/mol   energy change +13.7 ± 0.6 kcal/mol
  CCCC(=N)C/C=C\S   Ea = 44.1 ± 0.6 kcal/mol   energy change +14.1 ± 0.7 kcal/mol
  CC/C=C(/N)CCC=S   Ea = 60.7 ± 0.7 kcal/mol   energy change +18.3 ± 0.6 kcal/mol
  C/C=C\SC(=N)CCC   Ea = 104.7 ± 0.6 kcal/mol   energy change +11.5 ± 0.6 kcal/mol